Calculated reactions (gas phase, electronic energies; closed-shell steps only; from a machine-learned potential)

**C/N=C(O)\C(F)=C(/C#N)C=O**
  CNC(=O)/C(F)=C(\C#N)C=O   activation energy 144 ± 3 kJ/mol  ([1,3] hydrogen shift)
  C=N/C(O)=C(/F)C(C#N)C=O   activation energy 184 ± 3 kJ/mol  ([1,5] hydrogen shift)
  C/N=C1/OC(=N)C(C=O)=C1F   activation energy 259 ± 3 kJ/mol
  CN=C=O.N#C/C(C=O)=C/F   activation energy 292 ± 3 kJ/mol
  C/N=C1/O[C@@]1(F)[C@@H](C#N)C=O   activation energy 318 ± 3 kJ/mol


**CS(=O)(=O)[C@@H]1N[C@@H]1c1cccs1**
  CS(=O)([O-])=C/[NH+]=C/c1cccs1   activation energy 145 ± 4 kJ/mol  (ring opening)
  CS(=O)(=O)C/N=C/c1cccs1   activation energy 320 ± 4 kJ/mol
  C=S1(=O)OC2(CC=CS2)C2NC21   activation energy 350 ± 4 kJ/mol
  C=S1(=O)OC2C=CSC2C2NC21   activation energy 368 ± 4 kJ/mol


**SC1C2=CON1CCC2**
  O=C[C@@]12CCCN1[C@H]2S   activation energy 72 ± 9 kJ/mol  ([1,3] shift of a group)
  C1CN2OC[C@@]3(C1)S[C@@H]23   activation energy 195 ± 9 kJ/mol


**N/C=N\C[SiH3]**
  C1=NC[SiH2]N1.[H][H]   activation energy 229 ± 2 kJ/mol  (loss of hydrogen)
  C=NC=N.[SiH4]   activation energy 251 ± 1 kJ/mol
  N=C/N=C/[SiH3].[H][H]   activation energy 267 ± 2 kJ/mol  (loss of hydrogen)
  C/N=C\N[SiH3]   activation energy 293 ± 1 kJ/mol
  N[C]NC[SiH3]   activation energy 301 ± 1 kJ/mol  ([1,2] hydrogen shift)


**[O-]c1nnc[nH+]n1**
  C#[N+]/N=C(/[O-])N=N   activation energy 195 ± 2 kJ/mol  (ring opening)
  O=c1nncn[nH]1   activation energy 220 ± 2 kJ/mol  ([1,2] hydrogen shift)
  O=C1N=NCN=N1   activation energy 242 ± 2 kJ/mol  ([1,2] hydrogen shift)


**CNOC1=C(C)CC1**
  C=N.CC1CCC1=O   activation energy 99 ± 3 kJ/mol
  CNC1(C)CCC1=O   activation energy 112 ± 9 kJ/mol  ([1,3] shift of a group)
  C=C(C)C(=C)ONC   activation energy 153 ± 2 kJ/mol  (ring opening)


**CN(C)[C@@H]1N[C@@H]1B(O)O**
  CNC.OB(O)C1C=N1   activation energy 250 ± 3 kJ/mol  (loss of dimethylamine)
  C[N+](C)(/C=C/[NH-])B(O)O   activation energy 261 ± 3 kJ/mol
  CN(C)C(=N)CB(O)O   activation energy 266 ± 9 kJ/mol


**C=CC1=NC(F)CC1**
  FC1CCC2=CCN21   activation energy 221 ± 2 kJ/mol  (ring closure (ring of 4))
  C=CC1=CCC=N1.F   activation energy 239 ± 2 kJ/mol  (loss of hydrogen fluoride)
  C=CC1(F)CCC=N1   activation energy 244 ± 2 kJ/mol  ([1,3] shift of a group)
  C=CC1=NC=CC1.F   activation energy 246 ± 2 kJ/mol  (loss of hydrogen fluoride)
  C=CC1(/N=C/F)CC1   activation energy 307 ± 9 kJ/mol  ([1,3] shift of a group)
  C=C=C1CCC(F)N1   activation energy 316 ± 2 kJ/mol  ([1,3] hydrogen shift)
  C=CC1=CCC(F)N1   activation energy 361 ± 2 kJ/mol
  C=CC(C=C)/N=C/F   activation energy 376 ± 2 kJ/mol
  C/C=C1\CCC(F)=N1   activation energy 376 ± 2 kJ/mol  ([1,5] hydrogen shift)